Lowest calculated barriers found (gas phase, electronic energies; relative to the pair in contact; products in contact; machine-learned potential, ±0.9 kcal/mol)

reactant: N#Cc1ccc(CCCl)cc1.[CH2-]C#N
product: N#CCCCc1ccc(C#N)cc1.[Cl-]
reaction energy: -56.1 kcal/mol
barrier: 11.3 kcal/mol

reactant: N#Cc1ccc(CCCl)cc1.[CH2-]C#N
product: CC#N.N#Cc1c[c-]c(CCCl)cc1
reaction energy: +10.2 kcal/mol
barrier: 14.1 kcal/mol

reactant: N#Cc1ccc(CCCl)cc1.[CH2-]C#N
product: N#CCCc1ccc(C#N)cc1.[CH2-]Cl
reaction energy: +15.7 kcal/mol
barrier: 83.9 kcal/mol

---

reactant: Fc1ccc(CCCl)cc1.[CH2-]C#N
product: N#CCCCc1ccc(F)cc1.[Cl-]
reaction energy: -54.5 kcal/mol
barrier: 11.3 kcal/mol

reactant: Fc1ccc(CCCl)cc1.[CH2-]C#N
product: C=Cc1ccc(F)cc1.CC#N.[Cl-]
reaction energy: -36.0 kcal/mol
barrier: 20.7 kcal/mol

reactant: Fc1ccc(CCCl)cc1.[CH2-]C#N
product: CC#N.Fc1ccc(C[CH-]Cl)cc1
reaction energy: +18.4 kcal/mol
barrier: 23.4 kcal/mol

reactant: Fc1ccc(CCCl)cc1.[CH2-]C#N
product: N#CCCc1ccc(F)cc1.[CH2-]Cl
reaction energy: +20.2 kcal/mol
barrier: 89.8 kcal/mol

---

reactant: FCCCCl.[CH2-]C#N
product: N#CCCCCF.[Cl-]
reaction energy: -52.7 kcal/mol
barrier: 11.1 kcal/mol

reactant: FCCCCl.[CH2-]C#N
product: C=CCF.CC#N.[Cl-]
reaction energy: -36.1 kcal/mol
barrier: 15.8 kcal/mol

reactant: FCCCCl.[CH2-]C#N
product: N#CCCCCCl.[F-]
reaction energy: -21.4 kcal/mol
barrier: 20.2 kcal/mol

reactant: FCCCCl.[CH2-]C#N
product: CC#N.FCC[CH-]Cl
reaction energy: +16.7 kcal/mol
barrier: 22.3 kcal/mol

reactant: FCCCCl.[CH2-]C#N
product: CC#N.F[CH-]CCCl
reaction energy: +26.8 kcal/mol
barrier: 28.5 kcal/mol